Calculated relative energies of isomers, kcal/mol (electronic energies, gas phase; best shapes found; from a machine-learned potential, ±0.6 kcal/mol)

CCC(=O)/C=C\CN < CC/C(O)=C/C=C/N < CC[C@]1(O)C=C[C@H]1N
0, 2, 17

---

CCCC(=S)NCCCO < CCC[C@H]1NCC[C@H](O)S1 < CCCC(NCC)SC=O < CCC/C=N/CCC(O)S < CC/C=C/SC(O)CCN
0, 2, 4, 15, 17

---

N[C@H]1OCC[C@H]1Br < N[C@H](Br)[C@@H]1CCO1 < OCCC1[NH2+][C-]1Br
0, 18, 65

---

C[C@@]1(Cl)N=C[C@](C)(O)O1 < CC(=O)/C=N\C(C)(O)Cl < C[C@H]1C=[N+]([O-])[C@](C)(Cl)O1 < CC1=CN(O)C(C)(Cl)O1 < C/C([O-])=C/[N+](O)=C(\C)Cl
0, 15, 45, 47, 69